Partners for CC(=O)CCC(=O)Cl: lowest computed barriers found (gas phase, electronic energies; relative to the pair in contact; products in contact; ±0.7 kcal/mol)

| partner | products | barrier (kcal/mol) | reaction energy (kcal/mol) |
|---|---|---|---|
| cyanomethanide | CC#N.CC(=O)C/C=C(\[O-])Cl | 4.1 | -19.1 |
| cyanide | CC(=O)CCC(=O)C#N.[Cl-] | 7.0 | -13.6 |
| hydroxide | C/C([O-])=C/CC(=O)Cl.O | 0.5 | -20.4 |
| fluoride | C/C([O-])=C/CC(=O)Cl.F | 1.6 | -4.0 |
| nitronium | CC(=O)CCC#[O+].O=NOCl | 15.9 | 12.8 |
| bromide | CC(=O)CCC(=O)Br.[Cl-] | 15.0 | 10.4 |